Lowest calculated barriers found (gas phase, no zero-point energy; products apart; closed-shell steps only; machine-learned potential, ±0.6 kcal/mol)

Reactions of C/N=C/N(N)C(Cl)OC
* C/N=C/N(N)[C]OC.Cl, barrier 66.0 kcal/mol; ΔE = 46.8 kcal/mol
* CN[C@H]1CO[C@@H](Cl)N1N, barrier 79.5 kcal/mol; ΔE = -3.5 kcal/mol
* C/N=C(\Cl)N(N)COC, barrier 83.3 kcal/mol; ΔE = 3.4 kcal/mol